Loss of hydrogen cyanide, calculated reaction energy and barrier (gas phase, electronic energies; products apart; closed-shell steps only; ±3 kJ/mol)

reaction energy, barrier in kJ/mol
C=NC1(C)OCOC1=C → C#N.CC1=C(C)OCO1: 21, 193
C=C(O)C(/C=N/OC=N)=C/N → C#N.C=C(O)/C(C=[NH2+])=C/N[O-]: 81, 151
CC[C@](C#N)(C=N)[C@@H](O)OC → C#N.CC[C@@H](C#N)[C@@H](O)OC: 20, 398
N#COC=C1CC1 → C#N.O=CC1=CC1: 72, 319